Calculated relative energies of isomers, kcal/mol (gas phase, electronic energies; best shapes found; machine-learned potential, ±0.7 kcal/mol)

C=C1C=NC(Br)=C(N)C1C < CC1C(N)=C(Br)NC2=C1C2 < C[C@@H]1C(=N)[C-](Br)[NH+]=C2C[C@@H]21 < C[C@@H]1C(=[NH2+])[C@H](Br)[N-]C2=C1C2 < C[C@@H]1C2=C[C-]2[NH+]=C(Br)[C@@H]1N
0.0, 51.6, 52.1, 83.7, 93.5